Calculated reaction energies (gas phase, electronic energies; reactants and products apart; closed-shell steps only; from a machine-learned potential)

From C/C=C/C=C1\CC1C
- C/C=C1\C=CC(C)C1: ΔE = -33.1 ± 0.3 kcal/mol

From C=C=NCB(C)CC
- CCB(C)CC1=NC1: ΔE = 7.2 ± 0.6 kcal/mol
- C=C(C)N1CB1CC: ΔE = -12.8 ± 0.6 kcal/mol
- C=[B-](CC)C[N+]#CC: ΔE = 36.1 ± 0.6 kcal/mol
- C=C(CC)N1CB1C: ΔE = -14.8 ± 0.6 kcal/mol

From C/C=C/CCO.FC1(F)NCS1
- CC(CCCO)N1CSC1(F)F: ΔE = -19.5 ± 0.8 kcal/mol
- CCC(CCO)N1CSC1(F)F: ΔE = -18.8 ± 0.8 kcal/mol

From C=C=C(C)CCCC=C
- C=C1C[C@H]2CCC[C@@]12C: ΔE = -24.3 ± 0.4 kcal/mol
- C=C1CCCCCC1=C: ΔE = -30.6 ± 0.4 kcal/mol
- C=CC1(C)CC=CCC1: ΔE = -32.2 ± 0.4 kcal/mol
- C=CCC=C.CC#CC: ΔE = 22.0 ± 0.4 kcal/mol